Lowest calculated barriers found (electronic energies, gas phase; products apart)

Start: C=C1N(O)CC([SiH2]C)N1NC
1. C=N.C[SiH2]C1CN(O)C(C)=N1; barrier 40.9 ± 0.8 kcal/mol; energy change -14.9 ± 0.8 kcal/mol
2. CNN1C(CO)=NCC1[SiH2]C; barrier 46.0 ± 0.8 kcal/mol; energy change -42.6 ± 0.8 kcal/mol
3. C=C1[N-]CC=[N+]1NC.C[SiH2]O; barrier 47.7 ± 2.1 kcal/mol; energy change -17.1 ± 0.8 kcal/mol
4. C=C(N=O)N(NC)C(C)[SiH2]C; barrier 107.0 ± 0.8 kcal/mol; energy change 19.8 ± 0.8 kcal/mol